Calculated reactions, lowest barriers found (gas phase, no zero-point energy; relative to separate molecules; from a machine-learned potential, ±3 kJ/mol)

From C/C=C(\F)C=O.NNC#CCl
* C/C=C(\F)C(O)C(Cl)=C=NN, barrier 65 kJ/mol   energy change -144 kJ/mol
* C/C=C(\F)C(O)NNC#CCl, barrier 127 kJ/mol   energy change -54 kJ/mol
* C=CC(F)(C=O)/C(=C/Cl)NN, barrier 147 kJ/mol   energy change -179 kJ/mol
* C/C=C(\F)C(O)N(N)C#CCl, barrier 152 kJ/mol   energy change -52 kJ/mol
From C=CC(=O)OC(=O)OC#CCl
* O=C=CCOC(=O)OC#CCl, barrier 138 kJ/mol   energy change 39 kJ/mol
* C=C=C(O)OC(=O)OC#CCl, barrier 341 kJ/mol   energy change 147 kJ/mol